Easiest computed reactions found for COC[N+](=O)[O-], by partner (gas phase, no zero-point energy; relative to separate molecules; products apart, ions in contact; ±0.6 kcal/mol)

barrier and reaction energy in kcal/mol
hydrogen chloride → COCCl.O=NO   31.7   -1.3
trimethylamine → COC[N+](C)(C)C.O=N[O-]   32.9   +5.5
hydrogen fluoride → COCF.O=NO   38.0   +0.1
methanethiol → COC[N+]([O-])(O)SC   42.2   +16.9
dimethylamine → COC[N+]([O-])(O)N(C)C   43.9   +19.6
water → COCO.O=NO   44.5   +0.7
ethanol → CCO[N+]([O-])(O)COC   47.9   +32.4
methylamine → CN[N+]([O-])(O)COC   50.2   +22.0